Isomers, calculated energies in kcal/mol (gas phase, no zero-point energy; best shapes found; from a machine-learned potential, ±0.6 kcal/mol)

N#COC1CC=NC1 < C=C(CC=N)OC#N < CC1(OC#N)C=NC1 < C=C1CNC1OC#N < N#CO[C@]12CN[C@H]1C2
0, 15, 25, 28, 43

CC(C)C1(C)CS1 < C/C(=C\S)C(C)C < CC(C)=C(C)CS
0, 4, 5